Calculated reactions (electronic energies, gas phase; relative to separate molecules; closed-shell steps only; from a machine-learned potential)

NCC#CC1=NCC1

| product | barrier (kcal/mol) |
|---|---|
| C=NC(=C)C#CCN | 35.8 ± 0.6 |
| NC=C=C=C1CCN1 | 61.0 ± 0.6 |
| C(=C1CCN1)=C1CN1 | 62.5 ± 0.6 |
| C#CC1=NCC1.C=N | 78.3 ± 0.6 |
| CCN=C=C=C=CN | 81.4 ± 0.6 |
| NCC=C=C1CC=N1 | 84.2 ± 0.6 |

---

C=C(F)C(C)(NOC)OC

| product | barrier (kcal/mol) |
|---|---|
| C=O.CON/C(C)=C(/C)F | 52.2 ± 0.7 |
| C=C(F)/C(C)=N/OC.CO | 53.0 ± 0.7 |
| CON1[C@](C)(F)[C@]1(C)OC | 71.5 ± 0.7 |
| C#CC(C)(NOC)OC.F | 80.0 ± 0.7 |

---

C=C(C)C(C)(F)CCP

| product | barrier (kcal/mol) |
|---|---|
| C=C(C)C(=C)CCP.F | 56.5 ± 0.6 |
| C=CP.CC(C)=C(C)F | 56.9 ± 0.6 |
| C=C(C)/C(C)=C\CP.F | 60.0 ± 0.6 |
| C=CC(C)(F)C(=C)C.P | 75.8 ± 0.7 |
| CC1(C)[C@@H](CP)[C@@]1(C)F | 77.6 ± 2.1 |
| C=C(C)C(C)(C)F.C=P | 91.5 ± 2.1 |

---

C=C(PON)C(C)=O

| product | barrier (kcal/mol) |
|---|---|
| C/C([O-])=C1/C[NH2+]OP1 | 26.4 ± 0.6 |
| CC(=O)/C(C)=P\ON | 43.3 ± 0.6 |
| C=C(O)C(=C)PON | 68.3 ± 0.6 |

---

C#CC(F)C(=O)F

| product | barrier (kcal/mol) |
|---|---|
| C#CC(F)=C=O.F | 68.5 ± 0.5 |
| FC=C=CF.[C-]#[O+] | 71.1 ± 0.5 |
| C#C/C(F)=C(\O)F | 77.0 ± 0.5 |
| Fc1ccoc1F | 79.1 ± 0.5 |
| FC1=C=COC1F | 84.6 ± 0.5 |
| C#CC(F)F.[C-]#[O+] | 88.1 ± 0.5 |

---

C#CC(O)PN.C#CC=S

| product | barrier (kcal/mol) |
|---|---|
| C#CC(S)C=C=C(O)PN | 17.1 ± 0.7 |
| C=C(C=S)C=C=C(O)PN | 27.9 ± 0.7 |
| C#CC(OC=C=CS)PN | 32.7 ± 0.7 |